[1,2] hydrogen shift: 12 computed examples (gas phase, electronic energies; closed-shell steps only; from a machine-learned potential)

reaction energy, barrier in kJ/mol
C=[N+]=C=C=C=C[O-] → C=NC#CC=C=O: -104 ± 2, 122 ± 2
BCc1ccc(NC#N)[nH]1 → BCC1=[NH+]C(N=C=[N-])C=C1: 166 ± 3, 272 ± 3
O=C=C=NO → O=C=C=[NH+][O-]: 20 ± 1, 230 ± 2
CC1N=CC(N)=C1S → C[C@H]1N=CC(=[NH2+])[C@@H]1[S-]: 107 ± 2, 159 ± 2
OC1C2=[N+]3CC1CC[BH-]23 → O[C@H]1[C@@H]2CCB3[C@H]1N3C2: -84 ± 3, 252 ± 3
CNNC#CN → CNN[C]C=N: 13 ± 2, 296 ± 2
C=N/C=C\SC → C=NC[C]SC: 188 ± 2, 276 ± 2
CNNC#CN → CN/N=C\[C]N: -13 ± 2, 262 ± 2
CC1N=CC(N)=C1S → C[C@H]1N=CC(=[NH2+])[C@H]1[S-]: 107 ± 2, 158 ± 2
O=CC#CN(CF)N1CSC1 → O=C=C[C]N(CF)N1CSC1: 29 ± 3, 232 ± 3
CCN(C)C1(Cl)CC1 → C[CH-][NH+](C)C1(Cl)CC1: 302 ± 2, 366 ± 2
FC1CN=NCS1 → FC1C[N-][NH+]=CS1: 43 ± 2, 243 ± 2